Addition, calculated (gas phase, no zero-point energy; relative to separate molecules; closed-shell steps only)

barrier in kJ/mol
CN(C)C.CS(=O)/C=C/C#N>>CN(C)CC(C=C=N)S(C)=O  315 ± 9
C=COC.N#C/C=C/C(F)F>>COCCC(C#N)C=C(F)F  163 ± 3
CBC#COC.CN(O)C(O)Cl>>CB[C@@H]([C]OC)[C@@](O)(Cl)N(C)O  276 ± 9
C1=CCC=C1.N#C/C=C/CCl>>N#CC(CCCl)C1C=CC=C1  128 ± 3
N#C/C=C/c1ccc(N)cc1.NO>>N#CCC(NO)c1ccc(N)cc1  170 ± 4
C=CC(N)NC.CNC12N=C1N2>>CN[C@@H](N)[C@@H](C)N1C2=N[C@]21NC  134 ± 4